Loss of water: 25 computed examples (gas phase, electronic energies; products apart; closed-shell steps only; machine-learned potential)

barrier, reaction energy in kcal/mol
C/C(O)=C(\N)CO → C=C(N)C(C)=O.O: 31 ± 1, -6 ± 1
NNC(N)(O)CC(=O)O → N/N=C(\N)CC(=O)O.O: 41 ± 1, +2 ± 1
NC1(O)CCCC1 → N=C1CCCC1.O: 53 ± 1, +11 ± 1
CN1CNC(O)C1 → CN1CC=NC1.O: 53 ± 1, +10 ± 1
COPC(C)(O)[SiH3] → CO/P=C(\C)[SiH3].O: 54 ± 1, +1 ± 1
C[C@@](N)(O)[C@H]1C=NCC1 → CC(=N)C1C=NCC1.O: 55 ± 1, +12 ± 1
CCO[C@@]1(O)CC[C@@H](C)O1 → CCOC1=CCC(C)O1.O: 57 ± 1, +22 ± 1
CC[C@@H](C)[C@@H](Cl)CN(C)O → CC[C@@H](C)[C@@H](Cl)/C=N/C.O: 62 ± 1, -24 ± 1
NC(=C=C=O)C(O)NO → NC(=C=C=O)/C=N\O.O: 63 ± 1, +6 ± 1
C[C@@H]1CN[C@]1(O)Br → CC1CN=C1Br.O: 65 ± 1, +16 ± 1
O=CC1=CCN(O)C1=O → O.O=CC1=CC=NC1=O: 65 ± 1, -12 ± 1
C=C=C(CCO)C(C)P → C=C=C(C=C)C(C)P.O: 68 ± 1, +10 ± 1
OCCC1(SC=S)CCC1 → C=CC1(SC=S)CCC1.O: 70 ± 1, +12 ± 1
CC#CC(Cl)CO → C=C(Cl)C#CC.O: 71 ± 1, +11 ± 1
CO/C(C)=C(/S)C(C)(C)O → C=C(C)/C(S)=C(/C)OC.O: 71 ± 1, +14 ± 1
OCC(Cl)CF → C=C(Cl)CF.O: 74 ± 1, +14 ± 1
O=C(O)CC(Cl)Br → O.O=C=CC(Cl)Br: 78 ± 1, +39 ± 1
CP(C)C(Cl)CC(=O)O → CP(C)C(Cl)C=C=O.O: 79 ± 1, +39 ± 1
C/C(O)=C(\N)CO → C=C=C(N)CO.O: 81 ± 1, +28 ± 1
OC1(C[SiH3])CC1 → O.[SiH3]CC1=CC1: 83 ± 1, +36 ± 1
COC(=O)CC(Cl)C(=O)O → COC(=O)CC(Cl)=C=O.O: 84 ± 1, +44 ± 1
CP(O)[C@@]1(C)C[C@H]1[C@H](O)Br → CP(O)C1(C)C/C1=C/Br.O: 84 ± 1, +26 ± 1
C=C(O)C(C)NN → C=C=C(C)NN.O: 86 ± 1, +26 ± 1
C=C(O)C(CN)C(=O)CN → C#CC(CN)C(=O)CN.O: 89 ± 1, +36 ± 1
CC(C)(C)CC(Cl)CO → CC1(C)CCC(Cl)C1.O: 100 ± 2, -4 ± 1